Computed reactions and their energies (gas phase, electronic energies; reactants and products apart; closed-shell steps only; from a machine-learned potential)

CCN1S[C@H]([C@@H](C)N)N[C@@H]1C
  CCN(S)[C@@H](C)/N=C/[C@@H](C)N   reaction energy +66 ± 3 kJ/mol
  CC[NH+]([S-])C(C)/N=C/C(C)N   reaction energy +99 ± 3 kJ/mol
  C.CCN1C=N[C@@H]([C@@H](C)N)S1   reaction energy +49 ± 3 kJ/mol  (loss of methane)

---

CC#CC(=O)[C@H]1OC[C@@H]1C
  CC1=COC1.CC=C=C=O   reaction energy +141 ± 2 kJ/mol
  CC#CC(=O)/C=C(\C)CO   reaction energy -50 ± 2 kJ/mol

---

CC(C=S)CO.CCBNC
  CCBN(C)[C@H](S)[C@@H](C)CO   reaction energy -59 ± 3 kJ/mol  (addition)

---

COC#CBr
  CC(Br)=C=O   reaction energy -188 ± 2 kJ/mol  ([1,3] shift of a group)
  C=[O+]/[C-]=C/Br   reaction energy +136 ± 2 kJ/mol  ([1,4] hydrogen shift)

---

COC1CN2CC=C12
  C=CC1=NCC1OC   reaction energy -166 ± 2 kJ/mol  (ring opening)
  COC1=C2[CH-]C[NH+]2C1   reaction energy +206 ± 2 kJ/mol  (hydrogen shift)

---

C/C=C1\OCC1(C)S
  CC[C@]12OC[C@@]1(C)S2   reaction energy +4 ± 2 kJ/mol
  C=C(C)S.CC=C=O   reaction energy +36 ± 2 kJ/mol  (retro-[2+2] cycloaddition)
  C=C1CO/C1=C\C.S   reaction energy +96 ± 2 kJ/mol  (loss of hydrogen sulfide)
  C=CC1=C(C)CO1.S   reaction energy +108 ± 2 kJ/mol  (loss of hydrogen sulfide)
  C=O.CC=C=C(C)S   reaction energy +111 ± 2 kJ/mol  (retro-[2+2] cycloaddition)

---

C=C(O)OC(=N)CO
  C=C=O.NC(=O)CO   reaction energy -13 ± 2 kJ/mol  (loss of ketene)
  CC(=O)O.N#CCO   reaction energy -62 ± 2 kJ/mol  (loss of acetic acid)
  CC(=O)OC(=N)CO   reaction energy -90 ± 2 kJ/mol  ([1,3] hydrogen shift)

---

C/C=C/N1CC1.N[C@H]1S[C@H]1O
  C[C@H]1[C@H](N)[C@H](O)S[C@@H]1N1CC1   reaction energy -175 ± 3 kJ/mol

---

NSCC1CCC1=O
  C=C.NSCC=C=O   reaction energy +123 ± 2 kJ/mol  (retro-[2+2] cycloaddition)
  NSCC1(C=O)CC1   reaction energy +30 ± 2 kJ/mol
  NSCC1=C(O)CC1   reaction energy +43 ± 2 kJ/mol
  NSCC1CC=C1O   reaction energy +58 ± 2 kJ/mol

---

C/C=C/C(C)C(=C=O)CO
  C/C=C/C(C)C=C=O.C=O   reaction energy +82 ± 2 kJ/mol  (loss of formaldehyde)
  C/C=C/C(C)=C(/C=O)CO   reaction energy -23 ± 2 kJ/mol  ([1,3] hydrogen shift)
  C[C@H]1C[C@H](C)C(=C=O)CO1   reaction energy -56 ± 2 kJ/mol
  C/C=C/[C@H](C)[C@H]1COC1=O   reaction energy -76 ± 2 kJ/mol
  C=C/C=C/C.OC#CCO   reaction energy +222 ± 2 kJ/mol

---

COC(C)NC(=S)NO
  COC(C)N/C(S)=N\O   reaction energy +34 ± 3 kJ/mol  ([1,3] hydrogen shift)
  COC(C)/N=C(\[S-])[NH2+]O   reaction energy +95 ± 3 kJ/mol  ([1,3] hydrogen shift)
  C/C=N/C(=S)NO.CO   reaction energy +83 ± 3 kJ/mol  (loss of methanol)
  COC(C)/N=C(/S)NO   reaction energy +92 ± 3 kJ/mol  ([1,3] hydrogen shift)
  C=COC.N=C(S)NO   reaction energy +154 ± 3 kJ/mol
  COC(C)[NH2+]/C([S-])=N\O   reaction energy +106 ± 3 kJ/mol  ([1,3] hydrogen shift)

---

CN(N)C(=O)O.CN=C=CN
  CN=C=CNC(O)(O)N(C)N   reaction energy +26 ± 3 kJ/mol  (addition)
  CN/C(=C/N)NN(C)C(=O)O   reaction energy -130 ± 3 kJ/mol  (addition)